Calculated relative energies of isomers, eV (electronic energies, gas phase; best shapes found; ±0.02 eV)

| isomer | energy |
|---|---|
| CC1BC=C=C(F)C1 | 0.00 |
| BC=C=C(F)/C=C\C | 0.10 |
| BC=C=C(F)CC=C | 0.22 |
| CC1CC(F)=C2CB21 | 0.49 |